Easiest reactions found, calculated (gas phase, no zero-point energy; closed-shell steps only; from a machine-learned potential)

product, reaction energy, barrier (kcal/mol)

# C1=C[C@@H]2C[C@@H](CNO2)N1
O=NCC1CC=CCN1	+20.9 ± 0.6	44.2 ± 0.7
C1=C[C@H]2N[C@@H](C1)CNO2	+3.4 ± 0.6	45.0 ± 2.1
C1=C[C@@H]2C[C@@H](C[NH2+]O2)[N-]1	+37.4 ± 0.6	48.0 ± 0.7
C1[C@H]2CN3O[C@@H]1C[C@H]3N2	-6.5 ± 0.6	62.5 ± 0.7
N=CCC1CC=CNO1	+13.7 ± 0.6	76.9 ± 0.7
C1=C[C@@H]2[CH-][C@@H](CNO2)[NH2+]1	+79.3 ± 0.6	86.8 ± 0.6
C1=C[C-]2CC(C[NH2+]O2)N1	+91.5 ± 0.7	102.3 ± 0.6